Calculated reaction energies (gas phase, electronic energies; reactants and products apart; closed-shell steps only)

COC(N=[O:2])=[CH2:1].O=c1nc(Cl)[pH:3]o1>>CO/C(=N/[O:2][p:3]1oc(=O)nc1Cl)[CH3:1]
broken P3–H4; formed C1–H4, O2–P3
ΔE = -66.0 ± 0.9 kcal/mol

CO[C:2](N=O)=[CH2:1].Cl[c:4]1nc(=[O:3])o[pH]1>>CO[C@:2]1(N=O)[CH2:1][O:3]C2=N[C@@:4]1(Cl)PO2
formed C1–O3, C2–C4
ΔE = 49.3 ± 1.0 kcal/mol

CS[C:1]1([F:2])C=CC[CH2:3]1>>CS[C:1]1=[CH:3]CC=C1.[FH:2]
broken C1–F2, C3–H4; formed F2–H4
ΔE = 8.7 ± 0.6 kcal/mol

CS[C:1]1([F:2])C=C[CH2:3]C1>>CS[C:1]1=CC=[CH:3]C1.[FH:2]
broken C1–F2, C3–H4; formed F2–H4
ΔE = 8.5 ± 0.6 kcal/mol

F[C:3]1([S:2][CH3:1])C=[CH:4]CC1>>F[C:3]1=C[CH2:4]CC1.[CH2:1]=[S:2]
broken C1–H5, S2–C3; formed C4–H5
ΔE = 29.8 ± 0.6 kcal/mol

C[S:1][C:2]1(F)C=C[CH2:3]C1>>C[SH:1].F[C:2]1=CC=[CH:3]C1
broken S1–C2, C3–H4; formed S1–H4
ΔE = 23.6 ± 0.6 kcal/mol

C[S:1][C:2]1(F)C=[CH:3]CC1>>C[S:1][CH:3]1C=[C:2](F)CC1
broken S1–C2; formed S1–C3
ΔE = 1.8 ± 0.6 kcal/mol

C[S:1][C:2]1(F)C=CC[CH2:3]1>>C[S:1][C@H:3]1CC=C[C@H:2]1F
broken S1–C2, C3–H4; formed S1–C3, C2–H4
ΔE = 3.6 ± 0.6 kcal/mol

CNC(C)[N:1]=[S:2].CS[N:3]=C(C)[CH3:4]>>CNC(C)[NH:1][S:2][N:3](SC)C(C)=[CH2:4]
broken C4–H5; formed N1–H5, S2–N3
ΔE = -20.3 ± 2.2 kcal/mol

COC(=O)/[CH:2]=[CH:1]/c1ccc(Cl)cc1.[OH2:3]>>COC(=O)[CH:2]([CH2:1]c1ccc(Cl)cc1)[OH:3]
broken O3–H4; formed C1–H4, C2–O3
ΔE = -7.8 ± 1.0 kcal/mol